Calculated barriers for different R in [R]COC(C)=S (gas phase, no zero-point energy; products apart; closed-shell steps only; lowest routes found; ±2 kJ/mol)

R = isopropyl: CC(=S)OCC(C)C → CC(C)C=O.CC=S

R,barrier relative to R = H / kJ/mol,reaction energy / kJ/mol
trimethylsilyl,-22,122
aminomethyl,-31,96
silyl,-23,125
4-fluorophenyl,-67,80
4-(trifluoromethyl)phenyl,-62,84
isopropyl,-18,98
hydroxymethyl,-33,90
trifluoromethyl,15,126
methyl,-36,97
4-methoxyphenyl,-69,76
carboxymethyl,-36,106
ethyl,-37,95
2-hydroxyethyl,-33,87
dihydroxyboryl,-36,118
phenoxy,-47,39
methoxy,-54,20
cyano,2,116
bromo,-33,69
4-cyanophenyl,-63,85
fluoromethyl,-27,107
phenyl,-66,81
2-thienyl,-72,78
H,0,120
cyanomethyl,-28,106
4-pyridyl,-59,87
2-furyl,-70,85
acetamido,-71,61
fluoro,-42,41
dimethylamino,-93,26
(R = H: 342 kJ/mol)